Computed reactions and their energies (gas phase, no zero-point energy; reactants and products apart; closed-shell steps only; machine-learned potential)

C=C=C(C=O)C(N)(Cl)C=N
1. C=C=C(C=O)C(=N)C=N.Cl; reaction energy 9.3 ± 0.7 kcal/mol  (loss of hydrogen chloride)
2. C#N.C=C/C(C=O)=C(\N)Cl; reaction energy -8.9 ± 0.7 kcal/mol  (loss of hydrogen cyanide)
3. C=C=C1[C@@H](O)N=C[C@@]1(N)Cl; reaction energy -6.3 ± 0.7 kcal/mol
4. N/C(Cl)=C/NCC#CC=O; reaction energy 13.7 ± 0.7 kcal/mol  ([3,3] sigmatropic shift)
5. CC#CC=O.N=CC(=N)Cl; reaction energy 17.8 ± 0.7 kcal/mol
6. C=C1N[C@@H]2OC=C1[C@@]2(N)Cl; reaction energy 36.9 ± 0.8 kcal/mol

---

CP(C)C.NCCN=C=O
1. CP(C)CC(=O)NCCN; reaction energy -18.9 ± 0.7 kcal/mol  (addition)

---

COCCN=C=O.c1cc[nH]c1
1. COCCN1C(=O)[C@@H]2C=C[C@H]1N2; reaction energy 14.1 ± 0.8 kcal/mol  ([4+2] cycloaddition)
2. COC/C=N/C(=O)C1CC=CN1; reaction energy 12.8 ± 0.8 kcal/mol  (addition)
3. COC/C=N\C(=O)C1CC=CN1; reaction energy 13.5 ± 0.8 kcal/mol  (addition)
4. COCC/N=C(/O)n1cccc1; reaction energy -1.5 ± 0.8 kcal/mol  (addition)

---

C=C=C1CCCC1=C
1. C#CC1=C(C)CCC1; reaction energy -3.9 ± 0.3 kcal/mol  ([1,5] hydrogen shift)
2. C#CCCCC#CC; reaction energy 28.6 ± 0.3 kcal/mol
3. C1=CC2=C(C1)CCC2; reaction energy -26.4 ± 0.3 kcal/mol

---

C#N.O=C=NCB(O)O
1. C=NC(=O)/C=N\B(O)O; reaction energy -3.2 ± 0.6 kcal/mol
2. N=CC(=O)/N=C/B(O)O; reaction energy 6.2 ± 0.6 kcal/mol  (addition)
3. N#C/C(O)=N\CB(O)O; reaction energy -3.4 ± 0.6 kcal/mol  (addition)
4. C=NC(=O)/N=C\B(O)O; reaction energy 7.1 ± 0.6 kcal/mol  (addition)
5. N=COB(O)CN=C=O; reaction energy -3.4 ± 0.6 kcal/mol  (addition)

---

CC(=O)CN=C=O.F
1. CC(O)(F)CN=C=O; reaction energy -9.4 ± 0.6 kcal/mol  (addition)
2. CC(=O)C/N=C(/O)F; reaction energy 3.8 ± 0.6 kcal/mol  (addition)

---

CCO.O=C=NCC1CO1
1. CCO/C(O)=N\CC1CO1; reaction energy -5.6 ± 0.7 kcal/mol  (addition)

---

N#CC/C=C/N=[N+]=[N-]
1. N#CCC1C=N1.N#N; reaction energy -25.8 ± 0.6 kcal/mol  (loss of nitrogen)
2. N#CCC1C=NN=N1; reaction energy -5.2 ± 0.6 kcal/mol  (ring closure (ring of 5))
3. C#CCC#N.[N-]=[N+]=N; reaction energy 36.3 ± 0.6 kcal/mol
4. N#CCC=C=NN=N; reaction energy 27.5 ± 0.6 kcal/mol  ([1,4] hydrogen shift)
5. N#C/C=C/C=N\N=N; reaction energy 13.0 ± 0.6 kcal/mol  ([1,6] hydrogen shift)

---

S=C1N=C2CCC12
1. S=C=NC1=CCC1; reaction energy -45.0 ± 0.5 kcal/mol  (ring opening)
2. N#CCCC=C=S; reaction energy -49.2 ± 0.5 kcal/mol

---

CC(C)=NCBr.CC1=C(Br)PC1
1. CC1=CPC1(Br)C(C)(C)NCBr; reaction energy -21.0 ± 0.8 kcal/mol  (addition)

---

O=C=NCc1ccc(Cl)cc1.c1ccoc1
1. O=C=NCC1=CC=C(Cl)[C@@H]2[C@H]1[C@H]1C=C[C@@H]2O1; reaction energy 17.2 ± 1.1 kcal/mol  ([4+2] cycloaddition)
2. O=C=NCC1=C[C@@H]2C(Cl)=C[C@H]1[C@H]1OC=C[C@H]12; reaction energy 12.1 ± 1.1 kcal/mol  ([4+2] cycloaddition)
3. O=C=NC[C@]12C=C[C@](Cl)(C=C1)[C@@H]1OC=C[C@@H]12; reaction energy 13.8 ± 1.1 kcal/mol  ([4+2] cycloaddition)

---

O=C=NCC(F)F.O=COO
1. O=COO/C(O)=N\CC(F)F; reaction energy 4.7 ± 0.8 kcal/mol  (addition)
2. O=C(/N=C/C(F)F)C(O)OO; reaction energy 13.9 ± 0.8 kcal/mol  (addition)